Loss of ethanol: 5 computed examples (gas phase, electronic energies; products apart; closed-shell steps only; machine-learned potential, ±0.7 kcal/mol)

(barrier, reaction energy; kcal/mol)
CCO[C@@]1(N)CC[C@@H]1C>>CC1CCC1=N.CCO  57.8  +17.4
COCC(N)C(=O)NCCCO>>C=NC(=O)C(N)COC.CCO  107.1  +35.1
CNC(=O)C(N)CCO>>CCO.CNC(=O)C=N  109.7  +19.9
C/C=C/C(O)(OCC)OCS>>C/C=C/C(=O)OCS.CCO  36.0  -2.9
CCOC(C)(O)C#CCP>>CC(O)=C=C1CP1.CCO  56.7  +24.5